Computed barriers and reaction energies (gas phase, electronic energies; reactants and products apart; closed-shell steps only; machine-learned potential)

reactant: C=[C:1]=C[C@H:2]1[C@@H]2N(C)C[C@@:3]21[OH:4]
product: C=[CH:1]/C=[CH:2]\C1N(C)C[C:3]1=[O:4]
bonds: broken C2–C3, O4–H5; formed C1–H5
barrier: 26 ± 1 kcal/mol
reaction energy: -40 ± 1 kcal/mol

reactant: C=[C:1]=C[C@@H:2]1[C@H]2N(C)C[C@:3]21[OH:4]
product: C=[CH:1]/C=[CH:2]/C1N(C)C[C:3]1=[O:4]
bonds: broken C2–C3, O4–H5; formed C1–H5
barrier: 35 ± 1 kcal/mol
reaction energy: -41 ± 1 kcal/mol

reactant: C=[C:1]=C[C@@H:2]1[C@H:3]2N(C)C[C@@:4]12O
product: C=[CH:1]/C=[CH:2]\[C:3]1=[C:4](O)CN1C
bonds: broken C2–C4, C3–H5; formed C1–H5
barrier: 46 ± 1 kcal/mol
reaction energy: -28 ± 1 kcal/mol

reactant: C=C=C[C@@H:1]1[C@H]2N(C)C[C@:2]21[OH:3]
product: C=C=C[CH2:1]C1N(C)C[C:2]1=[O:3]
bonds: broken C1–C2, O3–H4; formed C1–H4
barrier: 68 ± 1 kcal/mol
reaction energy: -27 ± 1 kcal/mol

reactant: C=[C:1]=[CH:2][C@@H]1[C@H]2N(C)C[C@]21[OH:3]
product: C=[C:1]1[CH2:2][C@@H]2[C@H]3N(C)C[C@]32[O:3]1
bonds: broken O3–H4; formed C1–O3, C2–H4
barrier: 74 ± 1 kcal/mol
reaction energy: -22 ± 1 kcal/mol

reactant: C=C=C[C@@H]1[C@H]2N(C)[CH2:1][C@:2]21[OH:3]
product: C=C=C[C@@H]1[C@@H](N(C)[CH3:1])[C:2]1=[O:3]
bonds: broken C1–C2, O3–H4; formed C1–H4
barrier: 84 ± 1 kcal/mol
reaction energy: -3 ± 1 kcal/mol

* * *

reactant: O=[C:1]([SiH3:2])[C:3]1=C(F)[CH2:4]1
product: O=[C:1]=[C:3](C(F)=[CH2:4])[SiH3:2]
bonds: broken C1–Si2, C3–C4; formed Si2–C3
barrier: 22 ± 1 kcal/mol
reaction energy: -52 ± 1 kcal/mol

reactant: F[C:3]1=C(C(=[O:1])[SiH3:2])C1
product: F[CH:3]1C/C1=C1\[O:1][SiH2:2]1
bonds: broken Si2–H4; formed O1–Si2, C3–H4
barrier: 50 ± 1 kcal/mol
reaction energy: -17 ± 1 kcal/mol

reactant: FC1=C(C(=[O:1])[SiH3:2])C1
product: FC1=C(C([OH:1])=[SiH2:2])C1
bonds: broken Si2–H3; formed O1–H3
barrier: 57 ± 1 kcal/mol
reaction energy: +22 ± 1 kcal/mol

reactant: O=[C:1](C1=C(F)[CH2:3]1)[SiH3:2]
product: O=[C:1]=C1C(F)=[CH:3]1.[SiH4:2]
bonds: broken C1–Si2, C3–H4; formed Si2–H4
barrier: 61 ± 1 kcal/mol
reaction energy: +46 ± 1 kcal/mol

* * *

reactant: CN(C)c1cc[nH:1][n:2]1
product: CN(C)c1cc[n:1][nH:2]1
bonds: broken N1–H3; formed N2–H3
barrier: 49 ± 1 kcal/mol
reaction energy: +2 ± 1 kcal/mol

reactant: CN(C)c1c[cH:1][nH:2]n1
product: CN(C)C1=C[CH2:1][N:2]=N1
bonds: broken N2–H3; formed C1–H3
barrier: 51 ± 1 kcal/mol
reaction energy: +24 ± 1 kcal/mol

* * *

reactant: C[C:1](=O)[N:2](CF)[C:3](=S)[Cl:4]
product: C[C:1](=O)[Cl:4].FC[N:2]=[C:3]=S
bonds: broken C1–N2, C3–Cl4; formed C1–Cl4
barrier: 36 ± 1 kcal/mol
reaction energy: +6 ± 1 kcal/mol

reactant: CC(=O)N(CF)[C:1](=[S:2])[Cl:3]
product: CC(=O)N(CF)[C:1][S:2][Cl:3]
bonds: broken C1–Cl3; formed S2–Cl3
barrier: 43 ± 1 kcal/mol
reaction energy: +17 ± 1 kcal/mol

reactant: O=[C:2]([CH3:1])[N:3](CF)C(Cl)=[S:4]
product: FC/[N:3]=C(\Cl)[SH:4].O=[C:2]=[CH2:1]
bonds: broken C1–H5, C2–N3; formed S4–H5
barrier: 44 ± 1 kcal/mol
reaction energy: +34 ± 1 kcal/mol

reactant: O=[C:2]([CH3:1])[N:3](CF)C(Cl)=[S:4]
product: FC/[N:3]=C(/Cl)[SH:4].O=[C:2]=[CH2:1]
bonds: broken C1–H5, C2–N3; formed S4–H5
barrier: 52 ± 1 kcal/mol
reaction energy: +37 ± 1 kcal/mol

reactant: FCN(C(=S)Cl)C([CH3:1])=[O:2]
product: FCN(C(=S)Cl)C(=[CH2:1])[OH:2]
bonds: broken C1–H3; formed O2–H3
barrier: 70 ± 1 kcal/mol
reaction energy: +17 ± 1 kcal/mol

reactant: C[C:1](=O)[N:2](C(=S)Cl)[CH2:3]F
product: C[CH:1]=O.F/[CH:3]=[N:2]/C(=S)Cl
bonds: broken C1–N2, C3–H4; formed C1–H4
barrier: 74 ± 1 kcal/mol
reaction energy: +29 ± 1 kcal/mol

* * *

reactant: CC(=O)Cc1cc(C)[n:2][nH:1]1
product: CC(=O)Cc1cc(C)[nH:2][n:1]1
bonds: broken N1–H3; formed N2–H3
barrier: 50 ± 1 kcal/mol
reaction energy: 0 ± 1 kcal/mol

reactant: Cc1cc(CC([CH3:1])=[O:2])[nH]n1
product: Cc1cc(CC(=[CH2:1])[OH:2])[nH]n1
bonds: broken C1–H3; formed O2–H3
barrier: 70 ± 1 kcal/mol
reaction energy: +11 ± 1 kcal/mol

reactant: Cc1cc([CH2:1][C:2](=O)[CH3:3])[nH]n1
product: Cc1cc([CH:1]=[C:2]=O)[nH]n1.[CH4:3]
bonds: broken C1–H4, C2–C3; formed C3–H4
barrier: 81 ± 1 kcal/mol
reaction energy: +27 ± 1 kcal/mol

reactant: Cc1cc([CH2:2][C:3](C)=O)[nH:1]n1
product: CC1=CC(=[CH2:2])[N:1]=N1.C[CH:3]=O
bonds: broken N1–H4, C2–C3; formed C3–H4
barrier: 102 ± 2 kcal/mol
reaction energy: +53 ± 1 kcal/mol

* * *

reactant: C=C=C1[C:1](=[CH2:2])[CH:3]1C#[N:4]
product: C=C=C([C:1]#[CH:2])[CH:3]=C=[NH:4]
bonds: broken C1–C3, C2–H5; formed N4–H5
barrier: 52 ± 1 kcal/mol
reaction energy: +11 ± 1 kcal/mol

* * *

reactant: C1N[PH:2]C1=[CH2:1].OC1CP1[CH:4]=[CH2:3]
product: O[C@@H]1CP1[C@H:4]([CH2:1]C1=[P:2]NC1)[CH3:3]
bonds: broken P2–H5; formed C1–C4, H5–C3
barrier: 21 ± 1 kcal/mol
reaction energy: -32 ± 1 kcal/mol

reactant: N1[CH2:2]C(=[CH2:1])[PH:3]1.OC1CP1[CH:5]=[CH2:4]
product: OC1CP1[CH2:5][CH2:4][CH2:1]C1=[PH:3]2N[CH:2]12
bonds: broken C2–H6; formed C1–C4, C2–P3, H6–C5
barrier: 31 ± 1 kcal/mol
reaction energy: -29 ± 1 kcal/mol

reactant: N1[CH2:2]C(=[CH2:1])[PH:3]1.OC1CP1[CH:5]=[CH2:4]
product: OC1CP1[CH:5]([CH2:1]C1=[PH:3]2N[CH:2]12)[CH3:4]
bonds: broken C2–H6; formed C1–C5, C2–P3, H6–C4
barrier: 34 ± 1 kcal/mol
reaction energy: -28 ± 1 kcal/mol

* * *

reactant: C=CC[NH2+:1][BH2-:2]C
product: C=CC[NH:1][BH:2]C.[H:3][H:4]
bonds: broken N1–H3, B2–H4; formed H3–H4
barrier: 40 ± 1 kcal/mol
reaction energy: -2 ± 1 kcal/mol

reactant: C=C[CH2:1][NH2+:2][BH2-:3]C
product: C=C[CH3:1].C[BH:3][NH2:2]
bonds: broken C1–N2, B3–H4; formed C1–H4
barrier: 78 ± 1 kcal/mol
reaction energy: -22 ± 1 kcal/mol

* * *

reactant: C=[C:1]=C/C=[CH:2]/N.FC1([CH3:3])CCC1
product: C=[CH:1]/C=C\[CH:2](N)[CH2:3]C1(F)CCC1
bonds: broken C3–H4; formed C1–H4, C2–C3
barrier: 48 ± 1 kcal/mol
reaction energy: -28 ± 1 kcal/mol

reactant: C=[C:1]=C/C=[CH:2]/N.CC1(F)C[CH2:3]C1
product: C=[C:1](/C=C\[CH2:2]N)[C@@H:3]1C[C@@](C)(F)C1
bonds: broken C3–H4; formed C1–C3, C2–H4
barrier: 58 ± 1 kcal/mol
reaction energy: -28 ± 1 kcal/mol

* * *

reactant: CC[C@](C)(O)[C@@H:1]([NH2:2])[OH:3]
product: CCC(C)(O)[CH:1]=[O:3].[NH3:2]
bonds: broken C1–N2, O3–H4; formed N2–H4
barrier: 38 ± 1 kcal/mol
reaction energy: +11 ± 1 kcal/mol

reactant: CC[C@](C)(O)[C@@H:1]([NH2:2])[OH:3]
product: CCC(C)(O)[CH:1]=[NH:2].[OH2:3]
bonds: broken C1–O3, N2–H4; formed O3–H4
barrier: 53 ± 1 kcal/mol
reaction energy: +13 ± 1 kcal/mol

reactant: C[CH2:1][C@@:2](C)([C@@H](N)O)[OH:3]
product: C/[CH:1]=[C:2](/C)C(N)O.[OH2:3]
bonds: broken C1–H4, C2–O3; formed O3–H4
barrier: 74 ± 1 kcal/mol
reaction energy: +19 ± 1 kcal/mol

reactant: CC[C@:1](C)([OH:2])[C@@H:3](N)O
product: CC/[C:1](C)=[C:3](/N)O.[OH2:2]
bonds: broken C1–O2, C3–H4; formed O2–H4
barrier: 77 ± 1 kcal/mol
reaction energy: +14 ± 1 kcal/mol

reactant: CC[C@@:1](C)([OH:2])[C@H:3](N)O
product: CC[C:1](C)=[O:2].N[CH2:3]O
bonds: broken C1–C3, O2–H4; formed C3–H4
barrier: 97 ± 1 kcal/mol
reaction energy: +15 ± 1 kcal/mol

* * *

reactant: C[C@H]1C[C@H]([PH:3]O)[C:1](C)=[CH:2]1
product: C[C@H]1C[C@H]2[C@@H:1](C)[C@@H:2]1[P:3]2O
bonds: broken P3–H4; formed C1–H4, C2–P3
barrier: 56 ± 1 kcal/mol
reaction energy: +1 ± 1 kcal/mol

reactant: CC1=C[C@@H](C)[CH2:1][C@@H:2]1[PH:3]O
product: CC(=C/C(C)[CH3:1])/[CH:2]=[P:3]\O
bonds: broken C1–C2, P3–H4; formed C1–H4
barrier: 87 ± 1 kcal/mol
reaction energy: +9 ± 1 kcal/mol

* * *

reactant: CC1=[S+][C-]=[C:2](CNO)[CH2:1]1
product: CC1=[CH:1][CH:2](CNO)[C]S1
bonds: broken C1–H3; formed C2–H3
barrier: 17 ± 1 kcal/mol
reaction energy: -12 ± 1 kcal/mol

reactant: C[C:1]1=[S+][C-]=C(CNO)[CH2:2]1
product: C[CH:1]1S[C]C(CNO)=[CH:2]1
bonds: broken C2–H3; formed C1–H3
barrier: 18 ± 1 kcal/mol
reaction energy: -16 ± 1 kcal/mol

reactant: CC1=[S+][C-]=[C:2](CNO)[CH2:1]1
product: CC(SC#[C:2]CNO)=[CH2:1]
bonds: broken C1–C2
barrier: 24 ± 1 kcal/mol
reaction energy: -17 ± 1 kcal/mol